Loss of water, calculated (electronic energies, gas phase; products apart; closed-shell steps only)

reaction energy, barrier in kcal/mol
CC(O)(O)SCS>>CC(=O)SCS.O  -2.5 ± 0.5  42.1 ± 0.5
CC1=C(SO)CC1S>>C=C1C(=S)CC1S.O  1.2 ± 0.6  58.0 ± 0.6
C/N=C(/O)CC#CNO>>C/N=C(/O)C=C=C=N.O  -25.2 ± 0.6  63.0 ± 0.6
CCC(CO)CCO>>C=CC(CC)CO.O  12.8 ± 0.3  72.4 ± 0.3
C/C=C(/O)CC(C=N)SCO>>CC#CCC(C=N)SCO.O  26.4 ± 0.8  79.4 ± 0.8
CCC(C[SiH2]C)OCO>>CC[C@@H]1C[Si@H](C)CO1.O  -3.0 ± 0.6  81.9 ± 0.6